Isomers, calculated energies in kcal/mol (gas phase, electronic energies; best shapes found; machine-learned potential, ±0.5 kcal/mol)

OC1=C(Cl)C=CC1  0.0
C#CC(Cl)C(C)=O  26.9
C=C1OC(=C)C1Cl  30.5
C#CC(Cl)C(=C)O  37.8